Lowest calculated barriers found (gas phase, electronic energies; relative to the pair in contact; products in contact; ±3 kJ/mol)

From Fc1ccccn1.[O-]O

| product | reaction energy (kJ/mol) | barrier (kJ/mol) | kind |
|---|---|---|---|
| Fc1c[c-]ccn1.OO | +18 | 27 | hydrogen transfer between molecules |

From C#CCc1ccccn1.[OH-]

| product | reaction energy (kJ/mol) | barrier (kJ/mol) | kind |
|---|---|---|---|
| C#CCc1c[c-]ccn1.O | +5 | 15 | hydrogen transfer between molecules |

From FCc1ccccn1.[OH-]

| product | reaction energy (kJ/mol) | barrier (kJ/mol) | kind |
|---|---|---|---|
| FCC1=C=CC=C[N-]1.O | +15 | 24 | hydrogen transfer between molecules |
| FCc1c[c-]ccn1.O | +17 | 26 | hydrogen transfer between molecules |
| FCC1=CC=C=C[N-]1.O | +21 | 30 | hydrogen transfer between molecules |
| FCc1ccc[c-]n1.O | +44 | 50 | hydrogen transfer between molecules |